Calculated relative energies of isomers, kJ/mol (electronic energies, gas phase; best shapes found; ±2 kJ/mol)

C#C[C@H](C)[C@@H](Cl)C=S < C#CC(C)/C(Cl)=C\S < C=C1[C@H](C)[C@@]1(Cl)C=S
0, 2, 12